Lowest calculated barriers found (gas phase, electronic energies; reactants and products apart; closed-shell steps only)

Reactant: C=CC(O)(PC=O)S[SiH3]
Product: C=CC(=S)PC=O.O[SiH3]
Barrier: 125 ± 3 kJ/mol
Reaction energy: +1 ± 3 kJ/mol

Reactant: C=CC(O)(PC=O)S[SiH3]
Product: C=C/C(O)=P/C=O.[SiH3]S
Barrier: 171 ± 3 kJ/mol
Reaction energy: +12 ± 3 kJ/mol

Reactant: C=CC(O)(PC=O)S[SiH3]
Product: C=CC(=O)PC=O.[SiH3]S
Barrier: 173 ± 3 kJ/mol
Reaction energy: +37 ± 3 kJ/mol

Reactant: C=CC(O)(PC=O)S[SiH3]
Product: C=CC(O)(/P=C/O)S[SiH3]
Barrier: 203 ± 3 kJ/mol
Reaction energy: +22 ± 3 kJ/mol

Reactant: FC1(Cl)C=C1.NNC(F)F
Product: NN(C(F)F)[C@@H]1C[C@@]1(F)Cl
Barrier: 149 ± 3 kJ/mol
Reaction energy: -148 ± 3 kJ/mol

Reactant: CC1=C(O)CCS1
Product: CC(=S)C1(O)CC1
Barrier: 263 ± 9 kJ/mol
Reaction energy: +95 ± 2 kJ/mol

Reactant: CC1=C(O)CCS1
Product: CC1SCCC1=O
Barrier: 268 ± 2 kJ/mol
Reaction energy: -42 ± 2 kJ/mol

Reactant: CC1=C(O)CCS1
Product: CCSC(C)=C=O
Barrier: 367 ± 2 kJ/mol
Reaction energy: +50 ± 2 kJ/mol

Reactant: C=C(S)C(C)NC
Product: C/C=C(/C)S.C=N
Barrier: 238 ± 2 kJ/mol
Reaction energy: +70 ± 2 kJ/mol

Reactant: C=C(S)C(C)NC
Product: CNC(C)C(C)=S
Barrier: 243 ± 2 kJ/mol
Reaction energy: -9 ± 2 kJ/mol

Reactant: C=C(S)C(C)NC
Product: C/C=N\C.C=CS
Barrier: 256 ± 9 kJ/mol
Reaction energy: +101 ± 2 kJ/mol

Reactant: C=C(S)C(C)NC
Product: C=C([S-])C(C)[NH2+]C
Barrier: 295 ± 2 kJ/mol
Reaction energy: +46 ± 2 kJ/mol

Reactant: C=C(S)C(C)NC
Product: C[C@@H]1N(C)[C@@]1(C)S
Barrier: 308 ± 2 kJ/mol
Reaction energy: +40 ± 2 kJ/mol

Reactant: C=C(S)C(C)NC
Product: C[C@@H]1N(C)[C@]1(C)S
Barrier: 320 ± 2 kJ/mol
Reaction energy: +47 ± 2 kJ/mol

Reactant: C=C(S)C(C)NC
Product: C/C=N/C.C=CS
Barrier: 430 ± 2 kJ/mol
Reaction energy: +86 ± 2 kJ/mol